Computed reactions and their energies (gas phase, no zero-point energy)

Reactant: FC1=C(Cl)CCO1
Product: O=C(F)C1(Cl)CC1
Reaction energy: -11.9 ± 0.5 kcal/mol

Reactant: FC1=C(Cl)CCO1
Product: FC1=[O+][CH-]CC1Cl
Reaction energy: 43.4 ± 2.1 kcal/mol